Addition: 10 computed examples (gas phase, electronic energies; relative to separate molecules; closed-shell steps only; ±0.8 kcal/mol)

reaction energy in kcal/mol
- CC(=S)N(N)S.O=C=NC1=CC1 → NN(S)C(=S)CC1C/C1=N/C=O: -25.2
- NC(=O)[SiH2]O.NC(S)CCBr → N[C@](O)(N[C@@H](S)CCBr)[SiH2]O: 6.1
- C1=NN2CN12.FC1=NC(F)C1 → FC1=NC(F)(N2CN3CN32)C1: -22.5
- C/C(Cl)=C\P.NC(O)CN=O → C[C@H](Cl)[C@H](P)O/N=C/[C@H](N)O: -28.3
- C1C[SiH2]CO1.N=CC(N)=O → N=C[C@H](N)O[Si@@H]1CCOC1: -26.9
- CN=C=CC=O.O[C@H]1N[C@@]12CS2 → C/N=C(/CC=O)O[C@H]1N[C@@]12CS2: -20.2
- C=C1OC1=C.CC1=C2CC12C → C=C1O[C@H]1C[C@]1(C)C2=C[C@@]21C: -30.2
- C=NC#CNC.CCOC(=O)O → C=NC#CN(C)C(O)(O)OCC: 4.4
- CC(=O)C(C)O.PSC1=NCC1 → C[C@H](O)[C@@](C)(O)[C@]1(SP)CC=N1: -5.3
- C1=C2CC2=CS1.NC1=C(N)NC1 → N=C1CN[C@]1(N)[C@]12CSC=C1C2: -32.7